Easiest reactions found, calculated (gas phase, electronic energies; products apart, ions in contact; ±0.5 kcal/mol)

NC1(Cl)C([SiH3])=C1Cl

| product | barrier (kcal/mol) | reaction energy (kcal/mol) |
|---|---|---|
| [Cl-].[NH2+]=C1C([SiH3])=C1Cl | 14.6 | 3.3 |
| Cl.N=C1C([SiH3])=C1Cl | 17.1 | 16.6 |